Isomers by computed energy, kcal/mol (gas phase, no zero-point energy; best shapes found; ±0.6 kcal/mol)

isomer,energy
CC#C/C(C=O)=P\Cl,0.0
CC#CC(=O)/C=P\Cl,4.0
CC#C[C@]12OP1[C@@H]2Cl,39.5
CC#C[C@@]12O[C@@H]1P2Cl,45.4
C=C=C=C1OC1PCl,51.4

isomer,energy
C/C=C(\C#N)O[SiH2]C,0.0
C[C@@H]1[SiH2]CO[C@H]1C#N,28.7
C/C=C1\C=N[SiH2]CO1,29.8
C/C=C(\C#N)OC[SiH3],46.6
CC1[SiH2]COC1=C=N,58.0